Computed reactions, easiest found (gas phase, no zero-point energy; products apart; ±0.6 kcal/mol)

Reactant: CCC#CN(C)CO
Product: C=O.CCC=C=NC
Barrier: 39 kcal/mol
Reaction energy: 7 kcal/mol

Reactant: CCC#CN(C)CO
Product: C=O.CCC#CNC
Barrier: 47 kcal/mol
Reaction energy: 20 kcal/mol